Addition: 14 computed examples (gas phase, no zero-point energy; relative to separate molecules; closed-shell steps only; from a machine-learned potential, ±0.8 kcal/mol)

(reaction energy, barrier; kcal/mol)
C=C1OC1(C)C.N/N=C(\N)CCl → CC1(C)OC1(C)N(N)C(=N)CCl: -25, 36
C=C(O)BCC.C=CC(=O)F → C=C(O)B(CC)C(C)C(=O)F: -36, 5
C=NC(=N)Cl.CC1C=C(F)N1 → CC1C=C(F)N1C/N=C(\N)Cl: -25, 30
O=CCC(=O)F.OC(Cl)CBr → O=C(F)C[C@H](O)O[C@H](Cl)CBr: -16, 36
C#C/N=C(\C)F.C[C@]1(Br)P[C@H]1N → C=C=N[C@](C)(F)N[C@@H]1P[C@]1(C)Br: -29, 26
N/C=C(\F)CN.OOC12CN1C2 → NC[C@H](F)[C@@H](N)OOC12CN1C2: -22, 37
NSC1=CCN1.O=C=C(F)S → [O-]/C([NH2+]SC1=CCN1)=C(\F)S: -5, 2
C#CC(=S)CO.N/C=C/[S+]1[BH2-]C1 → C#CC(CO)SC(C=N)[S+]1[BH2-]C1: -15, 18
BP1CC1=O.OCC#CCl → BP1CC1(O)OCC#CCl: -15, 34
N#C/N=C(\Cl)Br.S=C1CCNS1 → N=C(/N=C(\Cl)Br)SC1=CCNS1: -7, 30
C#CCC(C)O.NC1CC=C1O → C=C(C[C@H](C)O)[C@H]1CC(N)=C1O: -38, 39
CSC(=O)C#N.FC([SiH3])P → CSC(=C=N)O[SiH2]C(F)P: -12, 52
N#CC#CNS.O=C1CN1 → N=C(C#CNS)OC1=CN1: 43, 67
C=C1CC(N)=N1.SC=C=C=CS → C=C1C=C(N)N1C(/C=C\S)=C/S: -32, 36